[R]C=C=C with cyanide (hydrogen transfer between molecules): computed barriers against R (electronic energies, gas phase; relative to the pair in contact; products in contact; lowest routes found; ±0.6 kcal/mol)

R = difluoromethyl: C=C=CC(F)F.[C-]#N → C#N.[CH2-]C#CC(F)F

barrier, reaction energy (kcal/mol)
- cyano  5.5  0.6
- trifluoromethyl  9.2  6.2
- ethynyl  9.2  6.1
- methylsulfonyl  10.8  2.7
- difluoromethyl  13.3  10.8
- carbamoyl  24.5  19.3